Loss of carbon monoxide, calculated barrier (gas phase, no zero-point energy; closed-shell steps only)

barrier in kcal/mol
CCC(CS)C(N)=C=O | CC[C@@H]1CS[C@@H]1N.[C-]#[O+] | 47.3 ± 0.6
C[SiH](F)C(=O)F | C[SiH](F)F.[C-]#[O+] | 16.7 ± 0.4
C=CC(C)(N)C(=O)C=O | C=CC(C)(N)[C]O.[C-]#[O+] | 63.4 ± 0.6
C=CC(C)(N)C(=O)C=O | C/C(N)=C/CC=O.[C-]#[O+] | 65.6 ± 2.1
COC(CCl)C(=O)C(C)C | COC(CCl)C(C)C.[C-]#[O+] | 89.6 ± 2.1
CCC(CS)C(N)=C=O | CC[C@@H]1CS[C@H]1N.[C-]#[O+] | 41.7 ± 0.6